Reactions found by calculation (electronic energies, gas phase; relative to the pair in contact; products in contact; closed-shell steps only; machine-learned potential)

reactant: COC(=O)/[CH:1]=C\C(C)=O.N#C[CH2-:2]
product: COC(=O)[CH:1](/C=C(\C)[O-])[CH2:2]C#N
bonds: formed C1–C2
barrier: 0.5 ± 0.8 kcal/mol
reaction energy: -27.5 ± 0.9 kcal/mol

---

reactant: COC(=O)/C=[CH:1]/P(C)C.N#[C-:2]
product: CO/C([O-])=C\[CH:1](P(C)C)[C:2]#N
bonds: formed C1–C2
barrier: 12.3 ± 0.8 kcal/mol
reaction energy: -9.2 ± 0.8 kcal/mol

reactant: COC(=O)/[CH:1]=C/P(C)C.N#[C-:2]
product: COC(=O)[CH:1]([CH-]P(C)C)[C:2]#N
bonds: formed C1–C2
barrier: 20.9 ± 0.8 kcal/mol
reaction energy: 11.1 ± 0.8 kcal/mol

reactant: COC(/C=C/P(C)C)=[O:1].N#[C-:2]
product: CO[C-](/C=C/P(C)C)[O:1][C:2]#N
bonds: formed O1–C2
barrier: 66.4 ± 0.8 kcal/mol
reaction energy: 46.3 ± 0.8 kcal/mol

---

reactant: C=CC(=O)[O:1][CH3:2].[Cl-:3]
product: C=CC(=O)[O-:1].[CH3:2][Cl:3]
bonds: broken O1–C2; formed C2–Cl3
barrier: 22.4 ± 0.5 kcal/mol
reaction energy: 8.5 ± 0.5 kcal/mol

reactant: O=C(C=[CH2:1])O[CH3:2].[Cl-:3]
product: [ClH:3].[O-]C1=C[CH2:1][CH2:2]O1
bonds: broken C2–H4; formed C1–C2, H4–Cl3
barrier: 67.3 ± 0.5 kcal/mol
reaction energy: 27.7 ± 0.5 kcal/mol

reactant: C=[CH:1][C:2](=O)OC.[Cl-:3]
product: C=[CH:1][Cl:3].CO[C-:2]=O
bonds: broken C1–C2; formed C1–Cl3
barrier: 80.9 ± 0.5 kcal/mol
reaction energy: 64.4 ± 0.5 kcal/mol

---

reactant: CC(=O)[O-:2].COC(=O)/C=[CH:1]/C(=O)OC
product: COC(=O)[CH:1](/C=C(/[O-])OC)[O:2]C(C)=O
bonds: formed C1–O2
barrier: 11.7 ± 0.6 kcal/mol
reaction energy: 9.2 ± 0.6 kcal/mol

---

reactant: COC(=O)/C=[CH:1]/[CH:2](F)[F:3].[Cl-]
product: COC(=O)C=[C:1]=[CH:2]F.[Cl-].[FH:3]
bonds: broken C1–H4, C2–F3; formed F3–H4
barrier: 60.3 ± 0.7 kcal/mol
reaction energy: 15.5 ± 0.7 kcal/mol

reactant: O=C(/C=C/C(F)F)[O:1][CH3:2].[Cl-:3]
product: O=C(/C=C/C(F)F)[O-:1].[CH3:2][Cl:3]
bonds: broken O1–C2; formed C2–Cl3
barrier: 62.4 ± 0.7 kcal/mol
reaction energy: 6.7 ± 0.7 kcal/mol

reactant: COC(=O)/C=C/[CH:1](F)[F:2].[Cl-:3]
product: COC(=O)/C=C/[CH:1](F)[Cl:3].[F-:2]
bonds: broken C1–F2; formed C1–Cl3
barrier: 73.8 ± 0.8 kcal/mol
reaction energy: 33.6 ± 0.7 kcal/mol

reactant: CO[C:2](=O)/[CH:1]=C/C(F)F.[Cl-:3]
product: CO[C-:2]=O.FC(F)/C=[CH:1]\[Cl:3]
bonds: broken C1–C2; formed C1–Cl3
barrier: 85.5 ± 0.7 kcal/mol
reaction energy: 63.5 ± 0.7 kcal/mol

---

reactant: C=C[O-:2].COC(=O)/[CH:1]=C/C(C)=O
product: C=C[O:2][CH:1](/C=C(/C)[O-])C(=O)OC
bonds: formed C1–O2
barrier: 7.6 ± 0.5 kcal/mol
reaction energy: -2.0 ± 0.5 kcal/mol

---

reactant: COC(=O)/C=C\[CH:1]1C[O:2]1.O=[N+:4]=[O:3]
product: COC(=O)/C=C\[CH:1]1C[O:2][N+:4](=O)[O:3]1
bonds: broken C1–O2; formed C1–O3, O2–N4
barrier: 13.8 ± 0.9 kcal/mol
reaction energy: -15.7 ± 0.9 kcal/mol

---

reactant: COc1ccc(/C=C/[C:1](=O)[O:2]C)cc1.[O-][N:4]=[O:3]
product: COc1ccc(/C=C/[C:1](=O)[O-:3])cc1.C[O:2][N:4]=O
bonds: broken C1–O2, O3–N4; formed C1–O3, O2–N4
barrier: 42.7 ± 1.2 kcal/mol
reaction energy: 6.0 ± 1.2 kcal/mol